Lowest calculated barriers found (electronic energies, gas phase; products apart; machine-learned potential, ±1.8 kJ/mol)

CC(=O)SCS
* C=S.CC(O)=S, activation energy 135 kJ/mol, energy change 124 kJ/mol
* CC1(O)SCS1, activation energy 209 kJ/mol, energy change 47 kJ/mol
* C=S.CC(=O)S, activation energy 213 kJ/mol, energy change 116 kJ/mol
* CC(=S)OCS, activation energy 236 kJ/mol, energy change 49 kJ/mol  ([1,3] shift of a group)
* C=C(O)SCS, activation energy 303 kJ/mol, energy change 90 kJ/mol  ([1,3] hydrogen shift)